Calculated barriers (gas phase, electronic energies; relative to separate molecules)

# C=COOOC.O=CN=C=C=S
* CO[O-].O=CC/C(C#[S+])=N\C=O, activation energy 46 ± 9 kJ/mol

# C=C(COC)COCC
* C=C(C)COCC.C=O, activation energy 207 ± 2 kJ/mol
* C=C(CC)COC.C=O, activation energy 398 ± 2 kJ/mol